Isomers, calculated energies in eV (electronic energies, gas phase; best shapes found; ±0.02 eV)

isomer,energy
CC=C=C(O)OC(C)=O,0.00
CC(=O)O/C=C1/OC1C,0.43
CC(=O)OC#CC(C)O,0.62
Cc1oc(C(C)O)[c-][o+]1,1.49
C=C(O)OC#CC(C)O,1.67

isomer,energy
CCC(CC)=C(C)Cl,0.00
C/C=C(/CC)C(C)Cl,0.05
C=C(CC)C(Cl)CC,0.05
C=C(Cl)C(CC)CC,0.10
C=CC(Cl)(CC)CC,0.11
CCC(/C=C/Cl)CC,0.21
CCC1(CC)CC1Cl,0.49

isomer,energy
CSC1[C]NC[SiH2]1,0.00
CSC#CNC[SiH3],0.44
CS[C]/C=N\C[SiH3],1.31
CS[C]C1NC[SiH2]1,1.32
C=[S+]/[C-]=C/NC[SiH3],1.75

isomer,energy
CCNC1=CNNC(C)C1,0.00
CCNC1=C[N-][NH2+]C(C)C1,1.36
CCNC1=C[NH2+]NC(C)[CH-]1,2.09